Easiest reactions found, calculated (gas phase, no zero-point energy; products apart; from a machine-learned potential, ±0.6 kcal/mol)

{
  "reactant": "C=C=NC(C)/C(N)=N/C",
  "reactions_kcal_mol": [
    {
      "product": "C/C=C(\\N)N(C)CC#N",
      "barrier": 36.3,
      "reaction_energy": -11.5,
      "type": "[3,3] sigmatropic shift"
    },
    {
      "product": "C/C=C(/N)N(C)CC#N",
      "barrier": 37.0,
      "reaction_energy": -8.6,
      "type": "[3,3] sigmatropic shift"
    },
    {
      "product": "C/N=C1\\NC(C)=NC1C",
      "barrier": 46.7,
      "reaction_energy": -32.1
    },
    {
      "product": "C=C=N/C(C)=C(\\N)NC",
      "barrier": 59.7,
      "reaction_energy": 6.1,
      "type": "[1,3] hydrogen shift"
    },
    {
      "product": "C=C1N/C(=N\\C)C(C)N1",
      "barrier": 63.4,
      "reaction_energy": -21.2
    },
    {
      "product": "C=C/N=C/C.CN=C=N",
      "barrier": 71.4,
      "reaction_energy": 16.6
    },
    {
      "product": "C=C=NCC.CN=C=N",
      "barrier": 106.0,
      "reaction_energy": 26.6
    }
  ]
}